Computed reactant, transition state and product (electronic energies, gas phase; machine-learned potential, ±0.6 kcal/mol)

C=C(C(=N)Cl)C(=O)Cl → N=C(Cl)C(=C=O)CCl ([1,3] shift of a group)

11
reactant, positions in Å
C 0.633 -0.636 1.203
C -0.053 0.083 0.312
C 0.216 -0.094 -1.139
N 0.310 -1.234 -1.661
Cl 0.488 1.404 -2.009
C -1.152 1.011 0.675
O -1.954 1.437 -0.090
Cl -1.236 1.445 2.396
H 0.450 -0.530 2.261
H 1.375 -1.343 0.865
H 0.554 -1.181 -2.647

11
transition state, 41.5 kcal/mol above the reactant
C 0.102 -0.703 1.207
C -0.337 0.049 0.115
C 0.255 -0.114 -1.210
N 1.058 -1.057 -1.449
Cl -0.218 1.085 -2.398
C -1.125 1.155 0.443
O -1.819 2.042 0.217
Cl -0.199 1.197 2.560
H -0.572 -1.060 1.964
H 1.053 -1.215 1.108
H 1.436 -1.014 -2.390

11
product, 4.9 kcal/mol relative to the reactant
C 0.063 -0.466 1.344
C -0.333 0.278 0.099
C 0.267 -0.078 -1.171
N 1.115 -1.003 -1.292
Cl -0.300 0.899 -2.529
C -1.226 1.262 0.161
O -1.991 2.115 0.267
Cl 0.263 0.624 2.744
H -0.676 -1.207 1.636
H 1.012 -0.954 1.154
H 1.439 -1.107 -2.247

Changing bonds at start, saddle and product (Å; atoms numbered as listed): C6–Cl8 1.78, 2.31, 3.05; C1–Cl8 3.04, 2.35, 1.79